Isomers, calculated energies in kcal/mol (gas phase, electronic energies; best shapes found; from a machine-learned potential, ±0.6 kcal/mol)

| isomer | energy |
|---|---|
| C=C1C/C(=C/CC)C(O)CO1 | 0.0 |
| C=C(C/C(C=O)=C/CC)OC | 6.2 |
| C=C=C/C(=C/CC)C(O)CO | 24.1 |

---

| isomer | energy |
|---|---|
| CC(C)(Br)C(=O)CN | 0.0 |
| C/N=C(\O)C(C)(C)Br | 1.4 |
| C/N=C(/O)C(C)(C)Br | 5.4 |
| CC(C)(Br)C1(O)CN1 | 18.2 |
| [CH2-]/[NH+]=C(\O)C(C)(C)Br | 42.3 |

---

| isomer | energy |
|---|---|
| C=C1B[C@@H](C)[C@H](C)C1 | 0.0 |
| C[C@@H]1B[C@]2(C)C[C@H]1C2 | 12.8 |
| C[C@@H]1C[C@H]2CB2[C@H]1C | 22.6 |
| C[C@@H]1C[C@@H]2CB2[C@H]1C | 24.2 |
| B[C@@H](C)[C@H](C)C=C=C | 35.5 |

---

| isomer | energy |
|---|---|
| C=C(C)/N=C/O | 0.0 |
| OCN=C1CC1 | 34.8 |
| OCNC1=CC1 | 46.9 |

---

| isomer | energy |
|---|---|
| CN[C@@H]1CSC[C@H]1C | 0.0 |
| C/N=C/CSC(C)C | 9.9 |
| CCCSC/C=N/C | 11.4 |
| CCCS/C=C/NC | 14.1 |

---

| isomer | energy |
|---|---|
| CN1CCOC=CC1=O | 0.0 |
| C=CN(C)C(=O)CC=O | 1.3 |
| C=CN(C)C(=O)/C=C/O | 6.2 |
| C/N=C\CC(=O)CC=O | 15.3 |
| C/C=[N+](/C)C(=O)/C=C\[O-] | 19.2 |

---

| isomer | energy |
|---|---|
| CC(C)(/N=C(\N)C=S)SS | 0.0 |
| CC(C)(/N=C1\SC1N)SS | 14.9 |
| CC(C)(SS)N1C(=S)C1N | 25.7 |
| CC(C)(/N=C(/[S-])C=[NH2+])SS | 28.4 |

---

| isomer | energy |
|---|---|
| N=C(Cl)/C(O)=C/F | 0.0 |
| OC1=CNC1(F)Cl | 24.0 |
| OC1=C(Cl)NC1F | 24.1 |
| O=CC(F)N[C]Cl | 33.1 |
| O[C]C(Cl)/N=C/F | 51.6 |
| OC1C(Cl)=[NH+][C-]1F | 58.4 |

---

| isomer | energy |
|---|---|
| NC1=NOCC(CO)C1 | 0.0 |
| C=C(CO)C/C(N)=N\O | 5.8 |
| C=C(CO)CC(=N)NO | 14.1 |
| C[C@@]1(CO)C[C@@]1(N)N=O | 29.6 |

---

| isomer | energy |
|---|---|
| C=C1SCNCC1CC | 0.0 |
| C=C(CC)C(=C)SCN | 10.1 |
| CCC1=C(SCN)CC1 | 14.9 |